Calculated start, saddle point and product (gas phase, electronic energies; ±0.5 kcal/mol)

CC(=N)OC1CC1 → CC#N.CCC=O

16
reactant, positions in Å
C 0.323 -2.553 -0.644
C -0.229 -1.167 -0.660
N -0.910 -0.713 -1.626
O 0.109 -0.514 0.493
C -0.387 0.788 0.640
C 0.479 1.705 1.426
C 0.326 1.903 -0.063
H 0.117 -3.035 -1.592
H -0.134 -3.121 0.165
H 1.395 -2.525 -0.463
H -1.193 0.250 -1.466
H -1.461 0.839 0.759
H 1.414 1.291 1.770
H 0.004 2.408 2.092
H -0.258 2.738 -0.418
H 1.159 1.618 -0.686

16
transition state, 50 kcal/mol above the reactant
C 0.113 -2.674 -0.682
C -0.167 -1.246 -0.874
N -0.511 -0.378 -1.617
O 0.231 -0.632 0.820
C -0.290 0.526 0.975
C 0.475 1.754 1.227
C 0.146 1.837 -0.252
H -0.002 -3.200 -1.625
H -0.570 -3.078 0.059
H 1.126 -2.792 -0.304
H -0.373 0.709 -0.947
H -1.376 0.617 1.035
H 1.517 1.591 1.461
H -0.004 2.489 1.860
H -0.585 2.588 -0.521
H 1.024 1.803 -0.886

16
product, -15 kcal/mol relative to the reactant
C -0.006 -2.862 -0.624
C -0.412 -1.686 -1.385
N -0.731 -0.747 -1.978
O -0.066 -0.726 1.542
C -0.355 0.407 1.232
C 0.635 1.478 0.884
C 0.214 2.254 -0.359
H 0.091 -3.716 -1.287
H -0.746 -3.069 0.143
H 0.943 -2.662 -0.135
H 0.187 1.604 -1.230
H -1.417 0.714 1.194
H 1.615 1.018 0.775
H 0.679 2.152 1.745
H -0.781 2.682 -0.232
H 0.905 3.071 -0.553

Bond lengths, start to saddle to product (Å; atoms in order): C2–O4 1.37, 1.85, 3.10; N3–H11 1.02, 1.28, 2.63; C5–C7 1.50, 1.85, 2.50; C7–H11 2.65, 1.42, 1.09